Calculated start, saddle point and product (electronic energies, gas phase; ±0.6 kcal/mol)

CC(CCO)C(=O)OO → C[C@H]1CCO[C@]1(O)OO

19
reactant, positions in Å
C -1.0 1.6 0.9
C -0.5 0.5 -0.0
C 1.0 0.8 -0.5
C -0.6 -0.8 0.7
O 0.1 -1.3 1.5
O -1.7 -1.4 0.3
O -1.9 -2.6 1.1
C 1.4 -0.1 -1.6
O 1.2 -1.5 -1.3
H -0.3 1.6 1.8
H -0.9 2.6 0.4
H -2.0 1.4 1.2
H -1.1 0.5 -0.9
H 1.1 1.8 -0.8
H 1.6 0.6 0.4
H -1.1 -2.6 1.6
H 0.8 0.1 -2.5
H 2.5 0.1 -1.8
H 1.7 -1.7 -0.5

19
transition state, 41.6 kcal/mol above the reactant
C -0.9 1.5 1.1
C -0.5 0.7 -0.1
C 0.9 1.0 -0.6
C -0.4 -0.8 0.2
O 0.4 -1.2 1.2
O -1.6 -1.4 0.1
O -1.6 -2.8 0.6
C 1.3 -0.2 -1.5
O 0.8 -1.3 -0.9
H -0.2 1.3 1.9
H -0.9 2.5 0.9
H -1.9 1.2 1.4
H -1.2 0.8 -0.9
H 0.9 1.9 -1.2
H 1.6 1.1 0.2
H -0.9 -2.7 1.3
H 0.8 -0.1 -2.5
H 2.4 -0.3 -1.7
H 1.1 -1.5 0.3

19
product, 6.3 kcal/mol relative to the reactant
C -0.6 1.5 1.3
C -0.4 0.7 -0.0
C 0.9 1.1 -0.8
C -0.2 -0.8 0.2
O 0.3 -1.1 1.4
O -1.4 -1.4 -0.1
O -1.3 -2.8 0.1
C 1.1 -0.1 -1.7
O 0.8 -1.2 -0.8
H 0.3 1.4 1.9
H -0.8 2.5 1.0
H -1.5 1.1 1.8
H -1.2 0.8 -0.7
H 0.8 2.0 -1.4
H 1.7 1.2 -0.1
H -1.7 -2.9 1.0
H 0.4 -0.2 -2.5
H 2.1 -0.3 -2.0
H 0.8 -2.0 1.3

Bond lengths, start to saddle to product (Å; atoms in order): O9–H19 0.96, 1.21, 2.23; C4–O9 2.79, 1.70, 1.40; O5–H19 2.58, 1.26, 0.96


C/N=C(\C)CCCCN → CN/C(C)=C\CCCN ([1,3] hydrogen shift)

25
reactant, positions in Å
C -2.2 2.9 1.3
N -1.8 1.9 0.3
C -0.7 1.4 0.4
C 0.4 1.6 1.5
C -0.3 0.3 -0.6
C -0.3 -1.1 -0.0
C 0.0 -2.2 -1.1
C 1.4 -2.0 -1.8
N 2.5 -1.9 -0.8
H -2.3 3.9 0.9
H -1.5 3.0 2.2
H -3.2 2.6 1.7
H 1.3 1.0 1.3
H 0.6 2.6 1.6
H 0.0 1.3 2.5
H -1.1 0.4 -1.4
H 0.7 0.6 -1.0
H 0.4 -1.1 0.8
H -1.3 -1.3 0.4
H -0.7 -2.2 -1.8
H 0.0 -3.1 -0.6
H 1.4 -1.0 -2.3
H 1.5 -2.8 -2.5
H 3.3 -1.7 -1.3
H 2.5 -2.7 -0.3

25
transition state, 67.2 kcal/mol above the reactant
C -2.3 2.5 0.9
N -1.3 1.8 0.1
C -0.1 1.5 0.5
C 0.7 2.2 1.6
C 0.4 0.4 -0.3
C -0.0 -1.0 0.2
C -0.2 -2.0 -0.8
C 1.0 -2.1 -1.8
N 2.2 -2.5 -1.1
H -2.7 3.3 0.3
H -1.9 3.0 1.8
H -3.1 1.9 1.1
H 1.7 2.4 1.2
H 0.2 3.1 2.0
H 0.8 1.5 2.5
H -1.1 1.0 -0.8
H 1.4 0.4 -0.6
H 0.7 -1.3 1.0
H -1.0 -0.9 0.8
H -1.1 -1.7 -1.4
H -0.4 -3.0 -0.4
H 1.1 -1.2 -2.3
H 0.7 -2.8 -2.6
H 3.0 -2.6 -1.7
H 2.1 -3.5 -0.7

25
product, 3.6 kcal/mol relative to the reactant
C -2.2 2.1 1.3
N -1.4 1.1 0.6
C -0.1 1.2 0.6
C 0.5 2.6 0.6
C 0.8 0.2 0.6
C 0.3 -1.3 0.5
C -0.1 -1.7 -0.9
C 1.0 -1.7 -1.8
N 2.0 -2.7 -1.4
H -2.1 3.1 0.9
H -2.0 2.1 2.4
H -3.3 1.8 1.2
H 1.6 2.6 0.5
H 0.1 3.2 -0.2
H 0.2 3.2 1.5
H -1.8 0.2 0.7
H 1.8 0.3 0.5
H 1.0 -1.9 0.9
H -0.6 -1.4 1.2
H -0.9 -1.0 -1.3
H -0.6 -2.7 -0.8
H 1.5 -0.7 -1.9
H 0.6 -1.9 -2.9
H 2.8 -2.6 -2.0
H 1.7 -3.6 -1.5

Bond lengths, start to saddle to product (Å; atoms in order): C5–H16 1.09, 1.60, 2.51; N2–H16 2.46, 1.25, 1.01


Nc1ccc(-c2cnco2)cc1 → N=C1C=CC(c2cnco2)=CC1 ([1,3] hydrogen shift)

20
reactant, positions in Å
C 0.5 1.6 2.5
C -0.1 0.6 1.8
O -0.9 -0.0 2.6
C -0.7 0.6 3.8
N 0.1 1.6 3.8
C -0.1 0.1 0.4
C 0.7 0.8 -0.6
C 0.7 0.4 -1.9
C -0.0 -0.7 -2.3
N -0.0 -1.1 -3.6
C -0.8 -1.4 -1.3
C -0.8 -1.0 -0.0
H 1.2 2.3 2.1
H -1.3 0.2 4.7
H 1.3 1.7 -0.3
H 1.3 0.9 -2.6
H -0.2 -2.1 -3.8
H 0.8 -0.8 -4.1
H -1.4 -2.3 -1.6
H -1.4 -1.5 0.7

20
transition state, 81.1 kcal/mol above the reactant
C 0.3 1.7 2.3
C -0.2 0.6 1.7
O -1.1 -0.0 2.5
C -1.0 0.7 3.6
N -0.2 1.7 3.6
C -0.0 0.1 0.3
C 1.0 0.6 -0.5
C 1.2 0.2 -1.8
C 0.2 -0.7 -2.3
N -0.3 -0.9 -3.5
C -0.5 -1.6 -1.4
C -0.7 -1.1 -0.1
H 1.1 2.4 2.0
H -1.7 0.4 4.4
H 1.6 1.5 -0.1
H 1.9 0.7 -2.5
H -1.2 -1.6 -2.7
H 0.3 -0.7 -4.4
H -0.3 -2.6 -1.5
H -1.3 -1.6 0.6

20
product, 27.6 kcal/mol relative to the reactant
C 0.4 1.6 2.3
C -0.2 0.6 1.6
O -1.1 -0.0 2.5
C -1.0 0.7 3.6
N -0.2 1.7 3.6
C -0.0 0.0 0.3
C 1.0 0.6 -0.6
C 1.1 0.3 -1.9
C 0.1 -0.7 -2.5
N -0.0 -0.9 -3.7
C -0.6 -1.6 -1.5
C -0.8 -1.0 -0.1
H 1.1 2.3 1.9
H -1.6 0.4 4.4
H 1.6 1.4 -0.2
H 1.8 0.7 -2.5
H -1.6 -1.8 -2.0
H 0.6 -0.3 -4.3
H -0.1 -2.5 -1.4
H -1.5 -1.5 0.5

Bond lengths, start to saddle to product (Å; atoms in order): N10–H17 1.01, 1.40, 2.55; C11–H17 2.59, 1.45, 1.09